Calculated reactions, lowest barriers found (gas phase, no zero-point energy; products in contact; machine-learned potential)

product, reaction energy, barrier (kcal/mol)

From O=C1OC([O-])=C(c2ccco2)C1O
O=C(O)/C=C(\C(=O)[O-])c1ccco1	-1.9 ± 0.5	28.8 ± 0.5
O=C1C=C(c2ccco2)C(=O)O1.[OH-]	27.4 ± 0.5	34.5 ± 0.5  (dissociation)

---

From O=C1SC2(O)CC(=C=S)N1N2
OC12CC#CSOC(=NN1)S2	35.3 ± 0.8	36.9 ± 0.8  ([3,3] sigmatropic shift)
NN1C(=O)SC(=O)CC1=C=S	-16.8 ± 0.8	56.7 ± 0.8
O=C1SC2([OH2+])CC(=C=S)N1[N-]2	72.4 ± 0.8	77.0 ± 0.8  ([1,3] hydrogen shift)

---

From C=C1[C]N=CC1C
CC1C=NC2=C1C2	0.6 ± 2.1	15.8 ± 2.1  (ring closure (ring of 3))
C=C=C=N/C=C/C	-25.8 ± 2.1	20.1 ± 2.1  (ring opening)
C=C=C=N/C=C\C	-25.9 ± 2.1	24.0 ± 2.1  (ring opening)